Calculated relative energies of isomers, eV (gas phase, no zero-point energy; best shapes found)

C[C@@]1(F)C[C@H](O)[C@H](O)[SiH2]1 < CC(C)(F)[SiH2]C(O)C=O < C[C@](F)([SiH3])C[C@H](O)C=O < CC(F)(CC=O)[SiH2]CO < CC(F)(CCO)[SiH2]C=O < C[C@@]1(F)C[C@@H]([CH-][OH2+])O[SiH2]1
0.00, 0.11 ± 0.03, 0.42 ± 0.03, 0.45 ± 0.03, 0.58 ± 0.03, 2.26 ± 0.03

CC1(C)C[SiH2][SiH2]S1 < CC(C)=C[SiH2][SiH2]S < CC1(C)C[SiH-][SiH2][SH+]1
0.00, 0.61 ± 0.02, 2.50 ± 0.02

CCCC(C)COC(=O)S < C[C@@H]1CO[C@@](O)(S)[C@H](C)C1 < C[C@H](CO)C[C@@H](C)C(O)=S < C/C(CC(C)CO)=C(/O)S
0.00, 0.19 ± 0.03, 0.47 ± 0.03, 0.96 ± 0.03

O=C(O)CNC(=O)NOc1ccccc1 < O=C(O)C/N=C(/O)NOc1ccccc1 < O=C(O)C[NH2+]/C([O-])=N/Oc1ccccc1
0.00, 0.70 ± 0.05, 1.12 ± 0.05